Partners for COCOCC(C)C: lowest calculated barriers found (gas phase, electronic energies; reactants and products apart; closed-shell steps only)

| partner | products | barrier (kcal/mol) | reaction energy (kcal/mol) |
|---|---|---|---|
| silane | COCC(C)C.CO[SiH3] | 60.2 ± 0.7 | -31.3 ± 0.6 |
| hydroxyborane | CC(C)COBO.COC | 43.5 ± 0.7 | -43.7 ± 0.7 |
| ethanol | CCOCOCC(C)C.CO | 61.5 ± 0.4 | +0.1 ± 0.4 |
| phosphine | C.CC(C)COCOP | 85.1 ± 2.1 | -19.0 ± 0.6 |
| hydrogen cyanide | C/N=C\OCOCC(C)C | 77.5 ± 0.7 | -14.6 ± 0.7 |
| phosphaethene | COPCCOCC(C)C | 50.4 ± 0.7 | -37.5 ± 0.7 |
| methylamine | CNCC(C)C.COCO | 76.4 ± 0.7 | -4.7 ± 0.7 |